Calculated reaction path (gas phase, electronic energies; machine-learned potential, ±0.4 kcal/mol)

C=C1NC2CN12 → C=C1[N-]CC=[NH+]1 (ring opening)

Reactant (Å):
C 0.4 -1.9 -0.6
C 0.2 -0.6 -0.4
N -0.6 0.4 -1.0
C -0.0 1.3 -0.0
C -0.4 0.9 1.3
N 0.8 0.2 0.6
H 1.1 -2.5 -0.0
H -0.1 -2.4 -1.4
H -0.4 0.5 -2.0
H 0.4 2.3 -0.3
H -0.0 1.5 2.1
H -1.3 0.4 1.4

Transition state (Å), 12.6 kcal/mol above it:
C 0.5 -1.9 -0.7
C 0.2 -0.7 -0.2
N -0.6 0.3 -0.9
C -0.2 1.4 -0.1
C -0.3 0.9 1.3
N 0.7 -0.1 0.9
H 1.2 -2.5 -0.2
H 0.0 -2.2 -1.6
H -0.4 0.4 -1.9
H 0.1 2.3 -0.4
H 0.1 1.6 2.0
H -1.3 0.5 1.6

Product (Å), at -8.0 kcal/mol:
C 0.7 -1.9 -0.8
C 0.3 -0.8 -0.1
N -0.2 0.4 -0.9
C -0.5 1.3 -0.1
C -0.2 0.9 1.3
N 0.3 -0.4 1.2
H 1.1 -2.7 -0.4
H 0.5 -1.8 -1.9
H -0.3 0.3 -1.9
H -0.9 2.3 -0.5
H 0.5 1.6 1.7
H -1.1 1.0 1.9

Changing bonds at start, saddle and product (Å; atoms numbered as listed): C4–N6 1.51, 2.02, 2.33


NC(N=C=O)OC=O → N/C=N/C(=O)OC=O ([3,3] sigmatropic shift)

Reactant (Å):
N 1.5 -0.5 -1.3
C 0.4 0.0 -0.5
N -0.8 -0.6 -0.9
C -1.9 -0.2 -0.7
O -3.1 0.1 -0.7
O 0.7 -0.2 0.9
C -0.1 0.5 1.7
O -0.9 1.3 1.4
H 1.5 -1.5 -1.2
H 2.4 -0.1 -1.0
H 0.4 1.1 -0.6
H 0.2 0.3 2.8

Transition state (Å), 18.9 kcal/mol above it:
N 2.0 0.3 -0.3
C 0.9 -0.2 0.1
N 0.3 0.5 1.2
C -0.8 0.2 1.6
O -1.7 0.3 2.4
O -0.4 0.3 -1.4
C -1.5 -0.2 -1.0
O -1.8 -0.6 0.1
H 2.3 1.2 -0.1
H 2.4 -0.2 -1.1
H 0.6 -1.2 -0.1
H -2.3 -0.2 -1.8

Product (Å), at +1.5 kcal/mol:
N 2.5 -0.3 0.1
C 1.1 -0.2 0.2
N 0.5 0.5 1.0
C -0.9 0.5 1.0
O -1.6 1.2 1.6
O -2.0 1.2 -1.4
C -2.1 0.0 -1.0
O -1.5 -0.5 0.1
H 3.0 0.3 0.8
H 3.0 -0.8 -0.5
H 0.6 -0.9 -0.6
H -2.7 -0.8 -1.5

Bond lengths, start to saddle to product (Å; atoms in order): C2–O6 1.46, 2.01, 3.73; C4–O8 2.82, 1.94, 1.44


C=N/C(C)=C\C → C=C/C(C)=N\C ([1,5] hydrogen shift)

Reactant (Å):
C -0.1 -0.7 -1.9
N 0.1 -1.2 -0.8
C -0.3 -0.5 0.4
C -1.3 -1.1 1.2
C 0.3 0.7 0.7
C 1.4 1.4 0.0
H 0.3 -1.2 -2.8
H -0.5 0.3 -2.1
H -1.0 -2.1 1.5
H -1.6 -0.6 2.0
H -2.2 -1.3 0.6
H -0.0 1.1 1.6
H 2.2 1.7 0.7
H 1.1 2.3 -0.4
H 1.9 0.8 -0.8

Transition state (Å), 36.0 kcal/mol above it:
C 0.6 -0.4 -1.7
N -0.1 -1.1 -0.8
C -0.5 -0.4 0.3
C -1.4 -1.2 1.3
C 0.2 0.7 0.7
C 1.1 1.5 -0.1
H 1.2 -1.1 -2.4
H 0.1 0.4 -2.2
H -1.3 -2.2 1.2
H -1.3 -0.8 2.3
H -2.4 -0.9 1.0
H 0.3 0.8 1.8
H 1.9 2.0 0.4
H 0.6 2.0 -0.9
H 1.4 0.4 -1.0

Product (Å), at +1.4 kcal/mol:
C 0.9 -0.6 -1.7
N -0.1 -1.1 -0.8
C -0.3 -0.5 0.3
C -1.4 -1.0 1.2
C 0.3 0.7 0.8
C 0.5 1.9 0.1
H 1.4 -1.5 -2.1
H 0.4 -0.1 -2.6
H -1.8 -2.0 0.8
H -0.9 -1.3 2.2
H -2.2 -0.3 1.4
H 0.6 0.7 1.9
H 1.0 2.7 0.6
H 0.2 2.0 -0.9
H 1.6 0.1 -1.3

Bond lengths, start to saddle to product (Å; atoms in order): C6–H15 1.09, 1.40, 2.55; C1–H15 2.68, 1.38, 1.09